Computed reactions, easiest found (electronic energies, gas phase; reactants and products apart; closed-shell steps only)

# CCC1=C(C)CC1(C)O

| product | barrier (kcal/mol) | reaction energy (kcal/mol) |
|---|---|---|
| C=C(C)/C(CC)=C(\C)O | 33 ± 1 | -5 ± 1 |
| C=C(C)/C(CC)=C(/C)O | 43 ± 1 | -7 ± 1 |
| C=C1CC(C)=C1CC.O | 68 ± 1 | 15 ± 1 |
| CCC(C(C)=O)=C(C)C | 73 ± 1 | -15 ± 1 |
| CC/C=C(/C)CC(C)=O | 77 ± 2 | -15 ± 1 |
| CCC1=C(C)C=C1C.O | 79 ± 1 | 48 ± 1 |

# CC1=C(Cl)CCN1N

| product | barrier (kcal/mol) | reaction energy (kcal/mol) |
|---|---|---|
| C/C(=N\N)C1(Cl)CC1 | 63 ± 2 | 11 ± 1 |
| CC1=[N+]([NH-])CCC1Cl | 70 ± 1 | 6 ± 1 |
| C=C1[C-](Cl)CC[NH+]1N | 80 ± 1 | 54 ± 1 |

# Cl[CH+]c1ccccc1

| product | barrier (kcal/mol) | reaction energy (kcal/mol) |
|---|---|---|
| Cl[C@@H]1[CH+]C=C[C@H]2C=C21 | 71 ± 1 | 68 ± 1 |
| Cl[CH+][C@]12C=C[C@@H]1C=C2 | 82 ± 1 | 78 ± 1 |

# OC1(C#CCl)CO1

| product | barrier (kcal/mol) | reaction energy (kcal/mol) |
|---|---|---|
| O=C(C#CCl)CO | 36 ± 1 | -22 ± 1 |
| OC1=C=C(Cl)OC1 | 49 ± 1 | -10 ± 1 |
| O=CC(O)C#CCl | 49 ± 2 | -17 ± 1 |
| OC(Cl)=C=C1CO1 | 66 ± 1 | 5 ± 1 |
| O=CC(O)=C=CCl | 69 ± 1 | -26 ± 1 |
| C#CCl.O=C1CO1 | 75 ± 1 | 13 ± 1 |

# C[C@@H]1CC[C@H](N)C1

| product | barrier (kcal/mol) | reaction energy (kcal/mol) |
|---|---|---|
| CC1C=CCC1.N | 70 ± 1 | 14 ± 1 |
| C[C@H]1[CH-][C@@H]([NH3+])CC1 | 87 ± 1 | 83 ± 1 |
| CCC(C)CC=N | 96 ± 1 | 10 ± 1 |
| CC(C)CCC=N | 99 ± 1 | 10 ± 1 |

# CC1C=C1/N=C\N

| product | barrier (kcal/mol) | reaction energy (kcal/mol) |
|---|---|---|
| CC1C/C1=N\C=N | 28 ± 1 | -10 ± 1 |
| CCC=C=NC=N | 32 ± 1 | -20 ± 1 |
| C=CC(=C)/N=C\N | 70 ± 1 | -33 ± 1 |

# C=C=C=NCC

| product | barrier (kcal/mol) | reaction energy (kcal/mol) |
|---|---|---|
| C=C.C=CC#N | 34 ± 1 | -17 ± 1 |
| C=C[C]/N=C\C | 52 ± 1 | 5 ± 1 |
| CC#C/N=C/C | 68 ± 1 | -10 ± 1 |
| C=C=C/N=C/C | 71 ± 1 | -10 ± 1 |

# CO/C=C1/[C]N1.NC1SC=C1Br

| product | barrier (kcal/mol) | reaction energy (kcal/mol) |
|---|---|---|
| CO/C=C1N=C\1[C@@]1(Br)CS[C@H]1N | 22 ± 1 | -65 ± 1 |

# CNNCCC(C)N

| product | barrier (kcal/mol) | reaction energy (kcal/mol) |
|---|---|---|
| C=N.CC(N)CCN | 71 ± 1 | -4 ± 1 |
| CC(N)CC=N.CN | 73 ± 1 | -8 ± 1 |
| C.CNNCCC=N | 88 ± 2 | 18 ± 1 |
| CC=N.CCNNC | 102 ± 1 | 18 ± 1 |

# C=C1COC1S.FC/C=C\CCl

| product | barrier (kcal/mol) | reaction energy (kcal/mol) |
|---|---|---|
| FC[C@@H](/C=C\Cl)C[C@H]1CO[C@H]1S | 37 ± 1 | -27 ± 1 |
| C[C@@]1([C@@H](/C=C\F)CCl)CO[C@H]1S | 38 ± 2 | -30 ± 1 |
| C[C@@]1([C@H](/C=C\Cl)CF)CO[C@H]1S | 39 ± 2 | -31 ± 1 |

# C=C(C)OCC.O=C1CCSN1

| product | barrier (kcal/mol) | reaction energy (kcal/mol) |
|---|---|---|
| CCOC(C)(C)OC1=NSCC1 | 24 ± 1 | -12 ± 1 |
| CCOC(C)(C)N1SCCC1=O | 28 ± 1 | -20 ± 1 |
| CCOC(C)(C)OC1=CCSN1 | 42 ± 1 | 6 ± 1 |

# CCO/C(CC)=N/S

| product | barrier (kcal/mol) | reaction energy (kcal/mol) |
|---|---|---|
| CCO/C(CC)=[NH+]/[S-] | 47 ± 1 | 9 ± 1 |
| C=C.CCC(=O)NS | 49 ± 1 | 10 ± 1 |
| CCC(=O)N(S)CC | 53 ± 1 | -14 ± 1 |
| C.C=C(N=S)OCC | 79 ± 1 | 46 ± 2 |
| CC=C=NS.CCO | 91 ± 1 | 39 ± 1 |